Computed reactions, easiest found (gas phase, no zero-point energy; reactants and products apart; closed-shell steps only; machine-learned potential, ±0.7 kcal/mol)

reaction, barrier, reaction energy (kcal/mol)
BC.O=C(O)COC(F)(F)F >> CBOC(=O)COC(F)(F)F.[H][H]  17.3  -24.5
BC.O=C(O)COC(F)(F)F >> C[BH2-][OH2+].O=C=COC(F)(F)F  77.1  37.8
BC.CC(=O)CC(=O)O >> CBO.CC(=O)CC=O  12.7  -28.6
BC.CS(=O)CC(=O)O >> CBO.CS(=O)CC=O  15.2  -26.6
BC.CS(=O)CC(=O)O >> CBOC(=O)CS(C)=O.[H][H]  22.1  -22.3
C=P(C)(C)C.NC(=O)CC(=O)O >> CP(C)(C)(C)OC(=N)CC(=O)O  -3.4  -14.8
C=P(C)(C)C.O=C(O)CS >> CP1(C)(C)CC(O)(CS)O1  1.8  -21.8
COc1ccc(CC(=O)O)cc1.O=[N+]([O-])O >> COc1ccc(CC(=O)O[N+](=O)[O-])cc1.O  45.8  8.2